Isomers, calculated energies in kcal/mol (gas phase, electronic energies; best shapes found)

isomer,energy
C/C=C1/OCC(C)O1,0.0
CC#COC(C)CO,36.8 ± 0.3
C[C@H]1CO[C@H](C)[C]O1,50.2 ± 0.3
C[C@H]1[C]O[C@@H](C)CO1,50.6 ± 0.3

---

isomer,energy
C[Si@H]1CC#C[C@H]([SiH3])P1C,0.0
C[SiH2]CC#C/C([SiH3])=P\C,2.0 ± 0.7
C=C=C[C@]1([SiH3])[Si@@H](C)P1C,2.9 ± 0.7
C=C=C=C([SiH3])P(C)[SiH2]C,10.2 ± 0.7
C=C=C1[SiH2]C1P(C)[SiH2]C,20.4 ± 0.7

---

isomer,energy
C[C@H]1C[C@@H](C(Cl)Cl)CC1=O,0.0
C[C@H]1C[C@](C)(C(Cl)Cl)C1=O,18.3 ± 0.7
C=C(C/C(O)=C/C)C(Cl)Cl,29.0 ± 0.7
CC1CC(C(Cl)Cl)=C1CO,39.3 ± 0.7
C[C@H]1C[C@@]2(C(Cl)Cl)C[C@@]12O,42.5 ± 0.7
CCCC1(C(Cl)Cl)CC1=O,43.2 ± 0.7

---

isomer,energy
CC1=NCC(C)(N)C(=O)C1,0.0
C[C@]12CC(=O)[C@](C)(CN1)N2,0.1 ± 0.7
CC1=NCC(C)(N)C(O)=C1,3.4 ± 0.7
C=C=NCC(C)(N)C(C)=O,29.3 ± 0.7